Partners for CC#CCOCOC: lowest computed barriers found (gas phase, electronic energies; relative to separate molecules; ±0.6 kcal/mol)

- methylborane → CB/C(=C/C)COCOC (barrier 1.3 kcal/mol, reaction energy -47.7 kcal/mol)
- acetic acid → C=C=C(COCOC)C(C)(O)O (barrier 42.7 kcal/mol, reaction energy 3.2 kcal/mol)
- hydrogen cyanide → C=C=C(C=N)COCOC (barrier 32.7 kcal/mol, reaction energy -8.5 kcal/mol)
- phenol → COCOC/C=C(\C)C1C=CC=CC1=O (barrier 37.0 kcal/mol, reaction energy -13.2 kcal/mol)
- phosphine → COCOC/C=C(\C)P (barrier 52.5 kcal/mol, reaction energy -33.0 kcal/mol)
- vinyl alcohol → C=CO/C(C)=C/COCOC (barrier 53.5 kcal/mol, reaction energy -25.2 kcal/mol)